Easiest reactions found, calculated (gas phase, no zero-point energy; reactants and products apart; closed-shell steps only)

From C=C1CNCC1(C)C
→ CC1(C)CN[C@@H]2C[C@@H]21: ΔE 11 ± 1 kcal/mol, Ea = 69 ± 1 kcal/mol
→ C=C(C)C(C)(C)C=N: ΔE 4 ± 1 kcal/mol, Ea = 77 ± 2 kcal/mol
→ CC1(C)[C@@H]2NC[C@@]21C: ΔE 28 ± 1 kcal/mol, Ea = 79 ± 1 kcal/mol
→ CC1(C)CN2CC21C: ΔE 25 ± 1 kcal/mol, Ea = 90 ± 1 kcal/mol
→ C=NCC(=C)C(C)C: ΔE 14 ± 1 kcal/mol, Ea = 107 ± 1 kcal/mol

* * *

From CCC(Cl)(/C=C/N)CC
→ CCC(C)(/C=C/N)CCl: ΔE 2 ± 1 kcal/mol, Ea = 58 ± 1 kcal/mol
→ CCC(Cl)(CC)CC=N: ΔE -2 ± 1 kcal/mol, Ea = 63 ± 1 kcal/mol  ([1,3] hydrogen shift)
→ C=C.CC/C(Cl)=C/CN: ΔE 31 ± 1 kcal/mol, Ea = 66 ± 1 kcal/mol  (loss of ethylene)
→ C=C.CC/C(Cl)=C\CN: ΔE 33 ± 1 kcal/mol, Ea = 69 ± 1 kcal/mol  (loss of ethylene)
→ CCC(Cl)(CC)C1CN1: ΔE 14 ± 1 kcal/mol, Ea = 79 ± 1 kcal/mol

* * *

From C[BH2-]N(C)[N+]#N
→ CBNC.N#N: ΔE -98 ± 1 kcal/mol, Ea = 19 ± 1 kcal/mol  (loss of nitrogen)
→ CBN(C)N=N: ΔE -37 ± 1 kcal/mol, Ea = 22 ± 1 kcal/mol  ([1,4] hydrogen shift)
→ CBN(C)[NH+]=[N-]: ΔE -13 ± 1 kcal/mol, Ea = 36 ± 1 kcal/mol  ([1,3] hydrogen shift)

* * *

From BCOC=C(N)N
→ BCOCC(=N)N: ΔE -10 ± 1 kcal/mol, Ea = 54 ± 1 kcal/mol  ([1,3] hydrogen shift)
→ N=C([NH3+])C1[BH2-]CO1: ΔE 18 ± 1 kcal/mol, Ea = 56 ± 1 kcal/mol

* * *

From CCC(SC)/C(Cl)=C(/C)S
→ C=S.CC/C=C(\Cl)C(C)S: ΔE 29 ± 1 kcal/mol, Ea = 45 ± 1 kcal/mol
→ CC[C@@H](SC)[C@H](Cl)C(C)=S: ΔE 1 ± 1 kcal/mol, Ea = 56 ± 1 kcal/mol  ([1,3] hydrogen shift)
→ CC[C@@H](SC)[C@@H](Cl)C(C)=S: ΔE 1 ± 1 kcal/mol, Ea = 57 ± 1 kcal/mol  ([1,3] hydrogen shift)
→ CC/C=C(/Cl)C(C)(S)SC: ΔE 8 ± 1 kcal/mol, Ea = 63 ± 2 kcal/mol  ([1,3] shift of a group)
→ CC.CS/C=C(\Cl)C(C)=S: ΔE 17 ± 1 kcal/mol, Ea = 68 ± 1 kcal/mol  (loss of ethane)

* * *

From BC(=C)CC(=C)C#N
→ BC#C.C=C(C)C#N: ΔE 30 ± 1 kcal/mol, Ea = 52 ± 1 kcal/mol
→ C=C1BN=C=C(C)C1: ΔE 4 ± 1 kcal/mol, Ea = 56 ± 1 kcal/mol
→ C=C1BN[C]C(=C)C1: ΔE 4 ± 1 kcal/mol, Ea = 60 ± 1 kcal/mol
→ C=C1BCC(=C=N)C1: ΔE 3 ± 1 kcal/mol, Ea = 70 ± 1 kcal/mol
→ BC12CN=C=C(C1)C2: ΔE 68 ± 1 kcal/mol, Ea = 77 ± 1 kcal/mol

* * *

From CN/C(=C/N)C(C)O
→ C.CN/C(C=O)=C/N: ΔE 5 ± 1 kcal/mol, Ea = 80 ± 2 kcal/mol  (loss of methane)
→ CC=O.CN/C=C/N: ΔE 17 ± 1 kcal/mol, Ea = 95 ± 1 kcal/mol  (loss of acetaldehyde)

* * *

From C=C=C1SC1=O.CCCC(=O)F
→ CCCC1(F)CC#CC(=O)SO1: ΔE 2 ± 1 kcal/mol, Ea = 45 ± 1 kcal/mol

* * *

From C[C@@H]1CP[C@@H](C)N1
→ C/C=N\C(C)PC: ΔE 13 ± 1 kcal/mol, Ea = 73 ± 1 kcal/mol
→ C.CC1N=CCP1: ΔE 11 ± 1 kcal/mol, Ea = 84 ± 2 kcal/mol  (loss of methane)

* * *

From CCSC(C)(N)O
→ CC(N)=O.CCS: ΔE -4 ± 1 kcal/mol, Ea = 31 ± 1 kcal/mol
→ CCSC(C)=O.N: ΔE -2 ± 1 kcal/mol, Ea = 38 ± 1 kcal/mol  (loss of ammonia)
→ CC(=N)O.CCS: ΔE 7 ± 1 kcal/mol, Ea = 40 ± 1 kcal/mol
→ CCSC(C)=N.O: ΔE 6 ± 1 kcal/mol, Ea = 50 ± 1 kcal/mol  (loss of water)

* * *

From C=C=COC(=O)C(O)(S)CC
→ C=C=COC(O)(S)C(=O)CC: ΔE 12 ± 1 kcal/mol, Ea = 38 ± 1 kcal/mol
→ C=C=COC(=O)C(=S)CC.O: ΔE 16 ± 1 kcal/mol, Ea = 41 ± 1 kcal/mol  (loss of water)
→ C=C=COC(=O)C(=O)CC.S: ΔE 14 ± 1 kcal/mol, Ea = 50 ± 1 kcal/mol  (loss of hydrogen sulfide)
→ C=C[C@@H]1OC(=O)[C@@](S)(CC)O1: ΔE -25 ± 1 kcal/mol, Ea = 59 ± 1 kcal/mol
→ C=C1COC(=O)C(O)(CC)S1: ΔE -29 ± 1 kcal/mol, Ea = 70 ± 2 kcal/mol
→ C=C=COC=O.CCC(O)=S: ΔE 12 ± 1 kcal/mol, Ea = 78 ± 1 kcal/mol

* * *

From C=C[C@@H](N)C[C@@H](C)[SiH3]
→ C=C[C@@H]1C[C@@H](C)[SiH2]N1.[H][H]: ΔE -2 ± 1 kcal/mol, Ea = 48 ± 1 kcal/mol  (loss of hydrogen)
→ C/C=C\N.C=C(C)[SiH3]: ΔE 17 ± 1 kcal/mol, Ea = 55 ± 1 kcal/mol
→ C[C@@H]1C[C@H](N)[C@@H](C)[SiH2]1: ΔE -23 ± 1 kcal/mol, Ea = 59 ± 1 kcal/mol
→ C[C@@H]1N[C@H]1C[C@@H](C)[SiH3]: ΔE 8 ± 1 kcal/mol, Ea = 77 ± 1 kcal/mol
→ C=C.CC([SiH3])CC=N: ΔE 20 ± 1 kcal/mol, Ea = 79 ± 2 kcal/mol  (loss of ethylene)
→ CCC(=N)CC(C)[SiH3]: ΔE -10 ± 1 kcal/mol, Ea = 79 ± 2 kcal/mol
→ C[C@@H]1[C@@H](N)[C@H]1[C@@H](C)[SiH3]: ΔE 4 ± 1 kcal/mol, Ea = 79 ± 2 kcal/mol
→ C[C@@H]1C[C@@H]([SiH3])C[C@@H]1N: ΔE -18 ± 1 kcal/mol, Ea = 90 ± 1 kcal/mol